Isomers by computed energy, kcal/mol (gas phase, no zero-point energy; best shapes found; ±0.5 kcal/mol)

isomer,energy
CNCNC(C)=O,0.0
CNCN(C)C=O,9.5
CN/C=N/C(C)O,12.1
CN/C=N\C(C)O,15.9
C=CN(O)CNC,63.7
CNCN1OC1C,68.2